Calculated reaction energies (gas phase, no zero-point energy; products apart; from a machine-learned potential, ±0.7 kcal/mol)

C[C@:1]1([Cl:2])[C:3](=N)[C@@H:4]1N → C[C:1](=[C:3]=N)[CH:4](N)[Cl:2] (rearrangement): broken C1-Cl2, C3-C4; formed Cl2-C4; energy change -18 kcal/mol

C[C@]1(Cl)[C:1](=[NH:2])[C@@H:3]1N → CC(Cl)([C:1]#[N:2])[CH2:3]N (rearrangement): broken C1-C3, N2-H4; formed C3-H4; energy change -38 kcal/mol

FC1=NCC(=[O:1])C(=[C:2]=S)S1 → FC1=NCC2=C(S1)[C:2](=S)[O:1]2 (ring closure (ring of 4)): formed O1-C2; energy change 24 kcal/mol

O=C1CN=[C:1](F)[S:2][C:3]1=[C:4]=S → O=C1CN=[C:1](F)[C:3]12[S:2][C:4]2=S (rearrangement): broken C1-S2; formed C1-C3, S2-C4; energy change -1 kcal/mol

O=[C:1]1[CH2:2]N=C(F)[S:3][C:4]1=C=S → FC(N=[CH2:2])=[S:3].O=[C:1]=[C:4]=C=S (retro-[4+2] cycloaddition): broken C1-C2, S3-C4; energy change 28 kcal/mol

FC1=N[CH2:2]C(=[O:1])C(=C=S)S1 → FC1=N[CH:2]=C([OH:1])C(=C=S)S1 ([1,3] hydrogen shift): broken C2-H3; formed O1-H3; energy change 8 kcal/mol

O=[C:1]1C(=[C:4]=S)S[C:3](F)=N[CH2:2]1 → O=[C:1]=C1S[C:3](F)(N=[CH2:2])[C:4]1=S ([3,3] sigmatropic shift): broken C1-C2; formed C3-C4; energy change 25 kcal/mol

O=C1C[N:1]=C(F)[S:2][C:3]1=C=[S:4] → O=C1C[N:1](C(F)=[S:2])[S:4]C#[C:3]1 ([3,3] sigmatropic shift): broken S2-C3; formed N1-S4; energy change 49 kcal/mol